Calculated reaction energies (electronic energies, gas phase; reactants and products apart; closed-shell steps only; machine-learned potential, ±0.03 eV)

reactant: C=N/C(=N/[OH:1])[NH:2][OH:3]
product: C=NC(N=[O:1])=[NH:2].[OH2:3]
bonds: broken O1–H4, N2–O3; formed O3–H4
reaction energy: -0.30 eV

* * *

reactant: C=C(OC)C(=[CH2:1])[CH:2](O)[N:3]=[NH:4]
product: C=C(OC)/C([CH3:1])=[CH:2]\O.[N:3]#[N:4]
bonds: broken C2–N3, N4–H5; formed C1–H5
reaction energy: -2.58 eV

reactant: C=C(OC)C(=[CH2:1])[CH:2](O)[N:3]=[NH:4]
product: C=C(OC)/C([CH3:1])=[CH:2]/O.[N:3]#[N:4]
bonds: broken C2–N3, N4–H5; formed C1–H5
reaction energy: -2.44 eV

reactant: C=C(OC)C(=C)[CH:1]([OH:2])[N:3]=[NH:4]
product: C=C(OC)C(=C)[CH-:1][OH2+:2].[N:3]#[N:4]
bonds: broken C1–N3, N4–H5; formed O2–H5
reaction energy: +1.19 eV

reactant: C=[C:2](C(OC)=[CH2:1])[CH:3](O)N=[NH:4]
product: C=[C:2]=C(OC)[CH2:1][NH:4]/N=[CH:3]\O
bonds: broken C2–C3; formed C1–N4
reaction energy: +0.40 eV

reactant: C=C(C(N=N)[OH:3])[C:2](OC)=[CH2:1]
product: C=C1[C@@H](N=N)[O:3][C@@:2]1(OC)[CH3:1]
bonds: broken O3–H4; formed C1–H4, C2–O3
reaction energy: +0.35 eV

* * *

reactant: CC1=C(CN)[O:1][CH:2]1Cl
product: C/C(C(CN)=[O:1])=[CH:2]\Cl
bonds: broken O1–C2
reaction energy: -1.11 eV

reactant: CC1=[C:1](CN)O[CH:2]1[Cl:3]
product: CC1=[CH:2]O[C:1]1(CN)[Cl:3]
bonds: broken C2–Cl3; formed C1–Cl3
reaction energy: -0.02 eV

reactant: C[C:1]1=[C:2](CN)[O:3][CH:4]1Cl
product: C[C:1]#[C:2]CN.Cl[CH:4]=[O:3]
bonds: broken C1–C4, C2–O3
reaction energy: +0.51 eV

* * *

reactant: C[C@@H]1N[C@]1(F)[OH:1].NOC[CH:3]=[CH2:2]
product: C[C@@H]1N[C@]1(F)[O:1][C@H:3](CON)[CH3:2]
bonds: broken O1–H4; formed O1–C3, H4–C2
reaction energy: -0.85 eV

reactant: C[C@H]1[C@](O)(F)[NH:1]1.NOC[CH:3]=[CH2:2]
product: C[C@H]1[C@](O)(F)[N:1]1[CH2:2][CH2:3]CON
bonds: broken N1–H4; formed N1–C2, H4–C3
reaction energy: -0.92 eV

reactant: C[C@H]1[C@](O)(F)[NH:1]1.NOC[CH:3]=[CH2:2]
product: C[C@H]1[C@](O)(F)[N:1]1[C@H:3](CON)[CH3:2]
bonds: broken N1–H4; formed N1–C3, H4–C2
reaction energy: -0.99 eV